Easiest reactions found, calculated (gas phase, no zero-point energy; relative to the pair in contact; ±0.04 eV)

reactant: C[C+](C)C.c1coc(C2CN2)c1
product: CC(C)(C)C/[NH+]=C/c1ccco1
barrier: 0.43 eV
reaction energy: -3.06 eV